Easiest reactions found, calculated (gas phase, no zero-point energy; relative to the pair in contact; products in contact; machine-learned potential)

reaction, reaction energy, barrier (kcal/mol)
CSC=N.[OH-]>>CS[C-]=N.O,0.2 ± 0.4,4.1 ± 0.4
CSC=N.[OH-]>>O.[CH2-]SC=N,4.9 ± 0.3,7.1 ± 0.3
CSC=N.[OH-]>>CO.N=C[S-],-16.7 ± 0.4,23.6 ± 0.4
CS(=O)C=N.[F-]>>CSO.F.[C-]#N,-25.1 ± 0.4,8.2 ± 0.4
CS(=O)C=N.[F-]>>CF.N=CS[O-],7.0 ± 0.4,57.3 ± 0.4
N=COC(F)(F)F.[O-]O>>C#N.OO.[O-]C(F)(F)F,-46.2 ± 0.6,1.6 ± 0.6
N=COC(F)(F)F.[O-]O>>N=[C-]OC(F)(F)F.OO,-0.1 ± 0.6,3.4 ± 0.6
N=COC(F)(F)F.[O-]O>>C#N.[O-]C(F)(F)F.[O-][OH2+],-9.9 ± 0.6,14.5 ± 0.6
CC#CC=N.[C-]#N>>C/[C-]=C(\C#N)C=N,-8.2 ± 0.5,13.4 ± 0.5
CC#CC=N.[C-]#N>>CC(=C=C[NH-])C#N,-10.3 ± 0.5,15.4 ± 0.5
CC#CC=N.[C-]#N>>C#N.C=C=C=C[NH-],11.7 ± 0.5,17.1 ± 0.5
C=[N+]([O-])[O-].O=C=CCC1CO1>>O=[N+]([O-])C/C([O-])=C\CC1CO1,-19.1 ± 0.8,2.1 ± 0.8
C=[N+]([O-])[O-].O=C=CCC1CO1>>O=C=CCC([O-])CC[N+](=O)[O-],-27.3 ± 0.8,17.7 ± 0.8
C=[N+]([O-])[O-].O=C=CCC1CO1>>C=[N+]([O-])OC(C[O-])CC=C=O,4.4 ± 0.8,21.7 ± 0.8
C=[N+]([O-])[O-].O=C=CCC1CO1>>O=C=CCC(C[O-])C[N+](=O)[O-],-20.1 ± 0.8,24.8 ± 0.8
C=[N+]([O-])[O-].O=C=CCC1CO1>>C=[N+]([O-])OCC([O-])CC=C=O,-0.1 ± 0.8,50.1 ± 0.8
CC(=O)OC=N.[F-]>>C=C([O-])OC=N.F,1.5 ± 0.5,3.3 ± 0.5
CC(=O)OC=N.[F-]>>CC(=O)O.F.[C-]#N,-30.5 ± 0.5,11.9 ± 0.5
CC(=O)OC=N.[F-]>>CC(=O)[O-].N=CF,-4.8 ± 0.5,12.2 ± 0.5
N=CCl.[NH4+]>>N.[NH2+]=CCl,1.9 ± 0.3,2.4 ± 0.3
N=CO.[NH4+]>>N.[NH2+]=CO,-1.0 ± 0.3,0.7 ± 0.3
C[O-].Cc1ccc(C=N)cc1>>CO.Cc1ccc([C-]=N)cc1,10.1 ± 0.8,11.5 ± 0.8
C[S-].N=COC(F)(F)F>>C#N.CS.[O-]C(F)(F)F,-36.6 ± 0.6,6.1 ± 0.6
C[S-].N=COC(F)(F)F>>CS.OC(F)(F)F.[C-]#N,-30.2 ± 0.7,14.3 ± 0.6
C[S-].N=COC(F)(F)F>>CS.[C-]#[NH+].[O-]C(F)(F)F,-29.7 ± 0.6,14.3 ± 0.6
N=CC1CO1.[CH2-]C#N>>N#CCC(C=N)C[O-],-33.4 ± 0.6,12.8 ± 0.6
N=CC1CO1.[CH2-]C#N>>CC#N.N=[C-]C1CO1,18.2 ± 0.6,23.0 ± 0.6
N=CC1CO1.[CH2-]C#N>>C#C[N-][C@H](N)[C@H]1CO1,18.4 ± 0.6,46.0 ± 0.6
N=CC1CO1.[CH2-]C#N>>N#CCCO/C=C\[NH-],-17.6 ± 0.6,46.5 ± 0.6
N=CC1CO1.[CH2-]C#N>>N#CCCO/C=C/[NH-],-12.0 ± 0.6,53.0 ± 0.6
CC(=O)OC=N.[Cl-]>>CC(=O)[O-].N=CCl,12.6 ± 0.5,26.5 ± 0.5